Calculated relative energies of isomers, kcal/mol (electronic energies, gas phase; best shapes found)

CO[C@H]1CC[C@@H](C=O)[C@@H]1C  0.0
CO[C@H]1CC[C@H](C=O)[C@@H]1C  0.6 ± 0.4
CO[C@H]1CC/C(=C\O)[C@@H]1C  6.4 ± 0.4
CO[C@]12CC[C@@]1(CO)[C@@H]2C  37.8 ± 0.4

CC1(O)NCC/C1=C/N  0.0
C=NC(C)(O)C(=C)CN  19.7 ± 0.6
C=N[C@](C)(O)[C@]1(C)CN1  24.4 ± 0.6
C=N[C@](C)(O)[C@@]1(C)CN1  25.1 ± 0.6

C=C1SC1(S)CC  0.0
C#CC(S)(S)CC  14.2 ± 0.5
CCC1(S)C=C1S  23.9 ± 0.5
SC12CCC[C-]1[SH+]2  37.9 ± 0.5

CN=C=CN=C=O  0.0
C=NC1=NC(=O)C1  3.5 ± 0.5
CN=C=NC=C=O  11.9 ± 0.5
C/N=C1\C2C(=O)N12  37.8 ± 0.5

C=C/C(=C/NN)CO  0.0
C=C/C(=C\NN)CO  2.8 ± 0.6
NNC1CC=C1CO  12.5 ± 0.6

CCC1=NCC/C(=N\C)O1  0.0
C=CC1NCC/C(=N\C)O1  19.7 ± 0.7
C/N=C1\CCN2CCC2O1  24.6 ± 0.7

CN[SiH2]/C(C)=C/C=C/O  0.0
C=C(/C=C/CO)[SiH2]NC  5.7 ± 0.6
C=C(CC1CO1)[SiH2]NC  20.0 ± 0.6

C[C@H]1CS[C@H]([C@@H](C)S)N1  0.0
C[C@H](S)/C=N/[C@H](C)CS  13.3 ± 0.7
C/C(S)=C/NC(C)CS  13.5 ± 0.7

CCC1CC(Cl)=C(C)[SiH2]O1  0.0
CC/C=C/C(Cl)=C(/C)[SiH2]O  9.9 ± 0.7
CCCC/C(Cl)=C(/C)[SiH]=O  20.7 ± 0.7

CCCB=O  0.0
B1CCCO1  16.3 ± 0.3
C=CCBO  22.3 ± 0.3
CB1CCO1  22.7 ± 0.3
C=COBC  30.1 ± 0.3
BOCC=C  44.8 ± 0.3
[BH2-]1CCC=[O+]1  54.3 ± 0.4